Isomers, calculated energies in kcal/mol (electronic energies, gas phase; best shapes found; machine-learned potential, ±0.6 kcal/mol)

| isomer | energy |
|---|---|
| C=CC(=N)CC(=O)CC | 0 |
| C=C=C(N)CC(=O)CC | 16 |
| C=C=C1CC(O)(CC)N1 | 33 |
| C#C[C@@]1(N)C[C@]1(O)CC | 41 |
| C=C(CC)OCC#CN | 42 |

| isomer | energy |
|---|---|
| CSC(=O)/N=C/C(C)Cl | 0 |
| CSC(=O)C(C)/C=N/Cl | 21 |
| C/C=C/N(Cl)C(=O)SC | 26 |

| isomer | energy |
|---|---|
| C=NCC(F)=C=C=O | 0 |
| FC#CC1=NCCO1 | 10 |
| C=C/N=C(\O)C#CF | 19 |
| O=C(C#CF)N1CC1 | 26 |

| isomer | energy |
|---|---|
| OB1CN=CCSC1 | 0 |
| OCB1CN=CCS1 | 22 |
| C1=[NH+]C[B-]2(CO2)SC1 | 38 |

| isomer | energy |
|---|---|
| CN[C@@H]1CO[C@H](CN)S1 | 0 |
| CN1[C@H](CN)OC[C@@H]1S | 3 |
| CN[C@@H]1COC[C@@H](N)S1 | 4 |
| CNC(S)COCC=N | 16 |
| CNC(S)CO/C=C/N | 18 |
| C[NH2+]C([S-])CO/C=C/N | 31 |

| isomer | energy |
|---|---|
| CC(=O)/C(OC=O)=C(/O)CF | 0 |
| C/C(OC=O)=C(/O)C(=O)CF | 6 |
| CC1=C(C(=O)CF)OC(O)O1 | 6 |
| C/C(OC=O)=C(O)\C(O)=C/F | 17 |
| C=C(OC=O)/C(O)=C(\O)CF | 17 |
| C[C@@]1(OC=O)C(=O)[C@@]1(O)CF | 36 |